Calculated reactions (gas phase, no zero-point energy; products apart, ions in contact; from a machine-learned potential)

COC1=COC[CH:1]1[C:2](=O)[Cl:3]>>COC1=COC[C:1]1=[C:2]=O.[ClH:3]
broken C1–H4, C2–Cl3; formed Cl3–H4
barrier 47.0 ± 0.7 kcal/mol   ΔE 29.6 ± 0.7 kcal/mol

CO[C:1]1=C[O:2][CH2:3]C1C(=O)Cl>>CO[C@@:1]1(C=[O:2])[C@H](C(=O)Cl)[CH2:3]1
broken O2–C3; formed C1–C3
barrier 54.8 ± 2.1 kcal/mol   ΔE 4.4 ± 0.7 kcal/mol

COC1=C[O:1][CH2:2][CH:3]1C(=O)Cl>>CO/C(=C/[OH:1])[C:3](C(=O)Cl)=[CH2:2]
broken O1–C2, C3–H4; formed O1–H4
barrier 71.7 ± 0.7 kcal/mol   ΔE 6.1 ± 0.7 kcal/mol

COC1=C[O:1][CH2:2][CH:3]1C(=O)Cl>>CO/C(C=[O:1])=[C:3](\C(=O)Cl)[CH3:2]
broken O1–C2, C3–H4; formed C2–H4
barrier 72.6 ± 0.7 kcal/mol   ΔE -0.6 ± 0.7 kcal/mol

COC1=COC[CH:1]1C(Cl)=[O:2]>>COC1=COC/[C:1]1=C(\Cl)[OH:2]
broken C1–H3; formed O2–H3
barrier 75.1 ± 0.7 kcal/mol   ΔE 11.2 ± 0.7 kcal/mol

COC1=CO[CH2:1][CH:2]1[C:3](=O)[Cl:4]>>COC1=CO[CH2:1][C:3](=O)[CH:2]1[Cl:4]
broken C1–C2, C3–Cl4; formed C1–C3, C2–Cl4
barrier 88.2 ± 0.7 kcal/mol   ΔE 7.2 ± 0.7 kcal/mol

* * *

CC[C:1](N)([OH:2])[S:3]C=[O:4]>>C(=[S:3])[OH:4].CC[C:1](N)=[O:2]
broken C1–S3, O2–H5; formed O4–H5
barrier 5.1 ± 0.6 kcal/mol   ΔE 0.7 ± 0.6 kcal/mol

CC[C:1](O)([NH2:2])[S:3]C=[O:4]>>C(=[S:3])[OH:4].CC[C:1](O)=[NH:2]
broken C1–S3, N2–H5; formed O4–H5
barrier 14.4 ± 0.6 kcal/mol   ΔE 12.0 ± 0.6 kcal/mol

* * *

C[C:1](F)(N=[O:2])[S:3][CH:4]=O>>C/[C:1](F)=N/[OH:2].O=[C:4]=[S:3]
broken C1–S3, C4–H5; formed O2–H5
barrier 34.9 ± 0.6 kcal/mol   ΔE -34.3 ± 0.6 kcal/mol

C[C:1](F)(N=O)[S:2]C=[O:3]>>C[C:1](F)(N=O)[O:3]C=[S:2]
broken C1–S2; formed C1–O3
barrier 51.3 ± 0.6 kcal/mol   ΔE 5.9 ± 0.6 kcal/mol

O=N[C:2](F)([CH3:1])[S:3]C=[O:4]>>C(=[S:3])[OH:4].O=N[C:2](F)=[CH2:1]
broken C1–H5, C2–S3; formed O4–H5
barrier 51.8 ± 0.6 kcal/mol   ΔE 23.4 ± 0.6 kcal/mol

O=CS[C:2](F)([CH3:1])[N:3]=O>>O=CS[C:2](F)=[CH2:1].O=[NH:3]
broken C1–H4, C2–N3; formed N3–H4
barrier 52.6 ± 0.6 kcal/mol   ΔE 30.1 ± 0.6 kcal/mol

C[C:1](N=O)([F:2])[S:3][CH:4]=O>>C[C:1](N=O)=[S:3].O=[CH:4][F:2]
broken C1–F2, S3–C4; formed F2–C4
barrier 52.7 ± 0.6 kcal/mol   ΔE 12.0 ± 2.1 kcal/mol

O=CS[C:2](N=O)([CH3:1])[F:3]>>O=CS[C:2](N=O)=[CH2:1].[FH:3]
broken C1–H4, C2–F3; formed F3–H4
barrier 69.7 ± 0.6 kcal/mol   ΔE 15.3 ± 0.6 kcal/mol

* * *

F/C(Br)=[N:3]\[CH2:2][OH:1]>>FC(Br)=[NH:3].[O:1]=[CH2:2]
broken O1–H4, C2–N3; formed N3–H4
barrier 53.3 ± 0.4 kcal/mol   ΔE 13.9 ± 0.4 kcal/mol

F/[C:3](Br)=N\[CH2:2][OH:1]>>F[C:3](Br)(N=[CH2:2])[OH:1]
broken O1–C2; formed O1–C3
barrier 64.7 ± 0.4 kcal/mol   ΔE -4.4 ± 0.4 kcal/mol

O[CH2:1]/[N:2]=[C:3](\F)[Br:4]>>F[C:3]#[N:2].[Br-:4].[OH+]=[CH2:1]
broken C1–N2, C3–Br4
barrier 92.8 ± 2.2 kcal/mol   ΔE 89.0 ± 2.0 kcal/mol

F/C(Br)=N\[CH2:2][OH:1]>>F/C(Br)=N\[CH:2]=[O:1].[H:3][H:4]
broken O1–H3, C2–H4; formed H3–H4
barrier 93.2 ± 0.5 kcal/mol   ΔE 22.1 ± 0.4 kcal/mol